Calculated reactions, lowest barriers found (gas phase, no zero-point energy; products apart)

Reactions of C[C@@H]1SCN[C@](C)(N)C1=N
→ C/C=C(\N)C(C)(N)NC=S: activation energy 2.15 ± 0.03 eV, energy change 0.15 ± 0.03 eV
→ C=N[C@](C)(N)C(=N)[C@H](C)S: activation energy 2.21 ± 0.03 eV, energy change 0.71 ± 0.03 eV
→ CC1=NCSC(C)C1=N.N: activation energy 2.60 ± 0.03 eV, energy change 0.44 ± 0.03 eV
→ CC(=N)NCSC(C)[C]N: activation energy 2.80 ± 0.03 eV, energy change 1.79 ± 0.03 eV
→ C/C=C1\NSCNC1(C)N: activation energy 2.89 ± 0.09 eV, energy change 0.84 ± 0.03 eV